Loss of hydrogen, calculated (gas phase, no zero-point energy; relative to separate molecules; products apart, ions in contact; closed-shell steps only)

reaction energy in kJ/mol
- CC([NH3+])CF → CC(N)[CH+]F.[H][H]: 350 ± 1
- NCC(O)(CC[SiH3])ONS → NCC1(ONS)CC[SiH2]O1.[H][H]: -39 ± 3
- COCC(C)[NH3+] → COCC(C)=[NH2+].[H][H]: 104 ± 2
- ClCCCl → Cl/C=C\Cl.[H][H]: 164 ± 1
- C1=CCOCC=1 → C1#CCOC=C1.[H][H]: 194 ± 1
- CC([NH3+])P(C)C → CC(=[NH2+])P(C)C.[H][H]: 85 ± 2
- CC(C)[NH3+] → CC(C)=[NH2+].[H][H]: 94 ± 1
- OB(O)CCl → OB1OC1Cl.[H][H]: 298 ± 2
- CC([NH3+])[SiH3] → CC1[NH2+][SiH2]1.[H][H]: 112 ± 1
- SCN1CN[SiH](S)O1 → S[Si]12NCN(CS1)O2.[H][H]: 16 ± 2
- CC1OCC1(C)C → C=COC=C(C)C.[H][H]: 139 ± 1
- Cl.NCCCl → Cl.N=CCCl.[H][H]: 135 ± 1
- CC([NH3+])N(C)C → CC(N)=[N+](C)C.[H][H]: -4 ± 2